Lowest calculated barriers found (gas phase, electronic energies; reactants and products apart; closed-shell steps only; from a machine-learned potential)

reaction, reaction energy, barrier (kcal/mol)
CCC(O)C(C)(C)COSC >> C=S.CCC(O)C(C)(C)CO  12 ± 1  57 ± 1
CCC(O)C(C)(C)COSC >> CCC=O.CSOCC(C)C  15 ± 1  92 ± 1
CCC(O)C(C)(C)COSC >> CC.CSOCC(C)(C)C=O  14 ± 1  94 ± 1
CCC(O)C(C)(C)COSC >> C/C=C\O.CSOCC(C)C  23 ± 1  112 ± 1
C=C(F)CCF.C=C=CCN=N >> N=NC/C=C\CC/C(F)=C\CF  -34 ± 1  37 ± 1
C=C(F)CCF.C=C=CCN=N >> C=C=C/C=N/NCC(F)CCF  -25 ± 1  37 ± 1
C=C(F)CCF.C=C=CCN=N >> C=CC(CN=N)C/C(F)=C/CF  -34 ± 1  40 ± 1
C=C(F)CCF.C=C=CCN=N >> C#C[C@@H](CN=N)C[C@@H](F)CCF  -20 ± 1  42 ± 1
C=C(F)CCF.C=C=CCN=N >> C#C[C@@H](CN=N)C[C@H](F)CCF  -23 ± 1  43 ± 1
CN1O[C@]2(Cl)C[C@H]1C2 >> CN1CC1CC(=O)Cl  -43 ± 1  38 ± 2
CN1O[C@]2(Cl)C[C@H]1C2 >> C[NH+]1OC2(Cl)[CH-]C1C2  66 ± 1  72 ± 1
CS/C(Br)=C(\O)Br >> Br.CSC(Br)=C=O  14 ± 1  49 ± 1
CS/C(Br)=C(\O)Br >> C.O=C(Br)C(=S)Br  9 ± 1  59 ± 1